Lowest calculated barriers found (electronic energies, gas phase; products apart; closed-shell steps only; ±1.8 kJ/mol)

reaction, barrier, reaction energy (kJ/mol)
CC(Cl)CCO -> C/C=C/CO.Cl | 235 | 84
CC(Cl)CCO -> C=CCCO.Cl | 236 | 89
CC(Cl)CCO -> C/C=C\CO.Cl | 238 | 91
CC(Cl)CCO -> OCCCCCl | 279 | 12
CC(Cl)CCO -> C=CC(C)Cl.O | 292 | 56
CC(Cl)CCO -> C=O.CC(C)Cl | 398 | 78